Calculated reaction path (electronic energies, gas phase; machine-learned potential, ±0.03 eV)

COC(=C=C=N)C(C)=O → C=O.CC(=O)C#CC=N (loss of formaldehyde)

Reactant (Å):
C 2.12 0.31 -1.51
O 1.46 1.08 -0.51
C 0.39 0.51 0.05
C -0.09 -0.70 -0.26
C -0.75 -1.78 -0.32
N -1.45 -2.80 -0.32
C -0.26 1.39 1.09
C -1.51 0.87 1.74
O 0.24 2.46 1.37
H 2.95 0.91 -1.84
H 2.46 -0.64 -1.08
H 1.44 0.10 -2.33
H -1.17 -3.52 -0.98
H -2.29 0.72 0.99
H -1.84 1.59 2.48
H -1.33 -0.10 2.21

Transition state (Å), 2.37 eV above it:
C 1.86 -0.01 -1.37
O 1.38 0.79 -0.50
C -0.06 0.36 0.34
C -0.62 -0.73 -0.02
C -0.18 -1.63 -1.00
N -0.58 -2.73 -1.46
C -0.27 1.46 1.31
C -1.51 1.31 2.15
O 0.50 2.38 1.41
H 1.75 0.25 -2.42
H 2.68 -0.67 -1.09
H 0.85 -1.12 -1.43
H 0.03 -3.08 -2.19
H -2.39 1.33 1.51
H -1.56 2.13 2.87
H -1.51 0.35 2.66

Product (Å), at 0.52 eV:
C 3.40 -1.25 -3.59
O 2.35 -1.14 -3.01
C -0.77 0.92 1.40
C -0.28 0.29 0.49
C 0.36 -0.39 -0.60
N -0.03 -1.55 -0.96
C -1.42 1.61 2.51
C -2.73 1.02 2.95
O -0.92 2.59 3.02
H 3.50 -1.00 -4.65
H 4.31 -1.59 -3.07
H 1.18 0.14 -1.08
H 0.56 -1.86 -1.73
H -3.41 0.96 2.09
H -3.16 1.63 3.74
H -2.57 0.00 3.29

Changing bonds at start, saddle and product (Å; atoms numbered as listed): C1–H12 1.09, 1.50, 3.62; O2–C3 1.33, 1.72, 5.78; C5–H12 3.52, 1.23, 1.09


C1=C(c2ccco2)C1.O=[N+]=O → O=[N+]([O-])C1C=C[O+]=C1C1=CC1 (addition)

Reactant (Å):
C 1.91 0.87 1.25
C 0.78 0.27 0.98
C 0.82 1.04 2.27
C 0.01 -0.43 0.03
C 0.39 -1.10 -1.17
C -0.69 -1.86 -1.56
C -1.67 -1.64 -0.59
O -1.25 -0.85 0.38
H 2.91 1.14 0.96
H 0.89 0.49 3.20
H 0.31 2.00 2.33
H 1.34 -0.98 -1.66
H -0.79 -2.49 -2.43
H -2.68 -2.01 -0.50
O -1.83 0.91 -1.67
N -0.81 1.20 -1.14
O -0.16 2.18 -1.00

Transition state (Å), 0.08 eV above it:
C 1.75 0.98 1.36
C 0.63 0.32 1.12
C 0.70 1.07 2.42
C -0.07 -0.47 0.21
C 0.29 -0.93 -1.10
C -0.76 -1.79 -1.51
C -1.70 -1.72 -0.54
O -1.28 -0.92 0.51
H 2.73 1.28 1.04
H 0.84 0.50 3.34
H 0.14 1.99 2.53
H 1.27 -0.80 -1.53
H -0.83 -2.34 -2.43
H -2.68 -2.15 -0.42
O -1.58 0.95 -1.96
N -0.43 0.98 -1.67
O 0.45 1.77 -1.72

Product (Å), at -0.24 eV:
C 1.48 1.31 1.30
C 0.48 0.45 1.17
C 0.64 1.11 2.52
C -0.21 -0.38 0.31
C 0.08 -0.71 -1.13
C -1.06 -1.59 -1.48
C -1.79 -1.76 -0.39
O -1.26 -1.01 0.70
H 2.30 1.83 0.84
H 1.06 0.52 3.33
H -0.04 1.89 2.81
H 1.07 -1.17 -1.23
H -1.23 -2.03 -2.45
H -2.68 -2.31 -0.14
O -0.63 0.70 -2.85
N 0.18 0.57 -1.97
O 1.09 1.32 -1.66

Bond lengths, start to saddle to product (Å; atoms in order): C5–N16 2.60, 2.12, 1.53


C[C+](C)C.FC(F)(F)OC1=CC1 → CC(C)(C)CC=C=[O+]C(F)(F)F

Reactant (Å):
C 2.38 -0.25 -0.59
C 2.09 0.31 0.53
C 1.50 1.01 -0.62
O 2.27 0.32 1.86
C 1.47 1.22 2.54
F 1.71 1.07 3.81
F 1.70 2.46 2.17
F 0.18 0.96 2.31
H 2.96 -0.93 -1.18
H 0.43 0.90 -0.83
H 1.90 1.95 -0.96
C -1.46 -0.71 -2.21
C -1.41 -0.72 -0.75
C -2.20 0.24 0.02
C -0.63 -1.73 -0.08
H -1.73 0.26 -2.63
H -2.27 -1.41 -2.46
H -0.56 -1.11 -2.66
H -1.83 0.36 1.04
H -2.35 1.19 -0.48
H -3.19 -0.25 0.10
H -0.50 -2.63 -0.67
H 0.39 -1.26 -0.04
H -0.93 -1.91 0.95

Transition state (Å), 0.45 eV above it:
C 1.69 -0.45 -0.09
C 1.82 0.32 0.90
C 0.46 0.53 0.16
O 2.47 0.84 1.92
C 1.69 1.54 2.85
F 2.48 1.86 3.82
F 1.17 2.61 2.29
F 0.71 0.77 3.28
H 1.97 -1.17 -0.83
H -0.31 0.32 0.89
H 0.40 1.46 -0.38
C -0.26 -0.53 -2.37
C -0.86 -0.56 -1.01
C -2.04 0.35 -0.82
C -0.93 -1.88 -0.32
H -0.07 0.48 -2.72
H -1.03 -0.96 -3.02
H 0.62 -1.15 -2.47
H -2.41 0.36 0.21
H -1.85 1.36 -1.16
H -2.83 -0.07 -1.45
H -1.69 -2.45 -0.86
H -0.00 -2.44 -0.38
H -1.26 -1.79 0.71

Product (Å), at -1.15 eV:
C 1.42 0.51 -0.11
C 1.89 0.67 1.07
C 0.05 1.02 -0.52
O 2.35 0.94 2.18
C 2.11 -0.02 3.33
F 3.24 -0.08 3.93
F 1.19 0.53 4.05
F 1.73 -1.16 2.84
H 2.05 -0.03 -0.82
H -0.42 1.55 0.31
H 0.23 1.74 -1.31
C -0.23 -0.82 -2.21
C -0.87 -0.11 -1.03
C -2.16 0.58 -1.48
C -1.17 -1.09 0.10
H 0.06 -0.12 -2.99
H -0.94 -1.52 -2.65
H 0.64 -1.41 -1.92
H -2.64 1.10 -0.65
H -1.97 1.30 -2.27
H -2.86 -0.17 -1.85
H -1.86 -1.85 -0.25
H -0.26 -1.61 0.43
H -1.62 -0.59 0.96

Bond lengths, start to saddle to product (Å; atoms in order): C2–C3 1.47, 1.56, 2.46; C3–C13 3.38, 2.07, 1.54